Lowest calculated barriers found (gas phase, no zero-point energy; relative to separate molecules; from a machine-learned potential, ±0.7 kcal/mol)

**BO.c1coc(C2CO2)c1**

| product | reaction energy (kcal/mol) | barrier (kcal/mol) |
|---|---|---|
| [BH2-]1OCC(c2ccco2)[OH+]1 | -20.9 | 22.0 |
| [BH2-]1OC(c2ccco2)C[OH+]1 | -21.6 | 29.7 |
| OB[C@@]1([C@@H]2CO2)C=CCO1 | -12.9 | 35.5 |
| CC(OBO)c1ccco1 | -78.7 | 38.6 |
| BO[C@@H]1CC=C([C@@H]2CO2)O1 | -2.2 | 54.7 |
| BO[C@@H]1C=CO[C@H]1[C@H]1CO1 | 4.3 | 56.6 |